Isomers by computed energy, kcal/mol (electronic energies, gas phase; best shapes found; ±0.4 kcal/mol)

| isomer | energy |
|---|---|
| NCCN=C=O | 0.0 |
| NC1=NCCO1 | 0.3 |
| NC(=O)N1CC1 | 10.2 |
| N=C(O)N1CC1 | 27.1 |
| N=C([O-])[NH+]1CC1 | 35.0 |

---

| isomer | energy |
|---|---|
| CC[SiH2]OCOCO | 0.0 |
| CCOCOCO[SiH3] | 17.6 |
| CC([SiH3])OCOCO | 43.8 |